Easiest reactions found, calculated (gas phase, electronic energies; products apart, ions in contact; closed-shell steps only; from a machine-learned potential)

reaction, barrier, reaction energy (kcal/mol)
C[C@@H]1CC(=C=O)C[C@H]1C>>C[C@@H]1C=C(C=O)C[C@H]1C  72.8 ± 0.4  -5.8 ± 0.4
C[C@@H]1CC(=C=O)C[C@H]1C>>C[C@@H]1C=CC[C@H]1C.[C-]#[O+]  74.3 ± 0.4  0.0 ± 0.4
C[C@@H]1CC(=C=O)C[C@H]1C>>C[C@@H]1C[C@@]2(C=O)C[C@@]12C  86.0 ± 2.0  20.6 ± 0.4
C[C@@H]1CC(=C=O)C[C@H]1C>>C=C(C)C(C)CC#CO  108.6 ± 0.4  45.5 ± 0.4
COC(=O)C=[NH2+]>>C/[O+]=C(\O)C=N  15.6 ± 0.4  10.5 ± 0.4
COC(=O)C=[NH2+]>>C[OH+]C(=O)C=N  29.4 ± 0.4  28.9 ± 0.4
COC(=O)C=[NH2+]>>CO.[NH2+]=C=C=O  68.8 ± 0.4  58.7 ± 0.4
COC(=O)C=[NH2+]>>C=O.[NH3+]C=C=O  79.9 ± 0.5  27.6 ± 0.4
C/[O+]=C/CCO>>C=C.COC=[OH+]  39.1 ± 0.2  10.5 ± 0.2
C/[O+]=C/CCO>>C/[O+]=C(/C)CO  52.4 ± 0.2  -4.5 ± 0.2
C/[O+]=C/CCO>>C.[O+]#CCCO  68.8 ± 0.2  3.7 ± 0.2
CN(O)C1CCCCN1C>>C=NC1CCCCN1C.O  62.6 ± 0.7  -22.9 ± 0.7
CN(O)C1CCCCN1C>>C/N=C1\CCCCN1C.O  65.7 ± 0.7  -32.5 ± 0.7